Lowest calculated barriers found (gas phase, electronic energies; reactants and products apart; closed-shell steps only)

# CCO/C=C(/C)COCC

| product | barrier (kJ/mol) | reaction energy (kJ/mol) | kind |
|---|---|---|---|
| C=C.CCOCC(C)C=O | 206 ± 2 | +42 ± 2 | loss of ethylene |

# CCCOC/N=N\C

| product | barrier (kJ/mol) | reaction energy (kJ/mol) | kind |
|---|---|---|---|
| C=NN=C.CCCO | 226 ± 2 | +18 ± 2 |  |
| C.CCCOC=[N+]=[N-] | 231 ± 9 | +63 ± 2 | loss of methane |
| CCCOC.[CH2-][N+]#N | 239 ± 9 | +44 ± 2 |  |
| [CH2-]/[NH+]=N\COCCC | 262 ± 2 | +35 ± 2 | [1,2] hydrogen shift |
| CCCO/C=N/NC | 349 ± 9 | -61 ± 2 | [1,3] hydrogen shift |

# CCCC(=O)/C=C\CF

| product | barrier (kJ/mol) | reaction energy (kJ/mol) | kind |
|---|---|---|---|
| CCC/C(O)=C/C=C/F | 142 ± 3 | +32 ± 3 | [1,5] hydrogen shift |
| CC/C=C(O)/C=C\CF | 301 ± 3 | +43 ± 3 | [1,3] hydrogen shift |
| CCCC(O)=C=CCF | 307 ± 3 | +107 ± 3 | [1,3] hydrogen shift |

# C#CSCPO.CC(Br)OC=O

| product | barrier (kJ/mol) | reaction energy (kJ/mol) | kind |
|---|---|---|---|
| CC(Br)O/C=C(\C=O)SCPO | 235 ± 4 | -120 ± 4 |  |
| C#CSCP(O)OC(C)Br.C=O | 249 ± 4 | -23 ± 4 |  |
| O=COC(Br)CC[C]SCPO | 270 ± 9 | +25 ± 4 | addition |
| OPCSC1=C[C@H](O)O[C@@H](Br)C1 | 311 ± 4 | -160 ± 4 |  |
| CC(Br)O/C(=C/C=O)SCPO | 335 ± 4 | -106 ± 4 |  |

# C/C=C(/N)C#CC(C)CC

| product | barrier (kJ/mol) | reaction energy (kJ/mol) | kind |
|---|---|---|---|
| CCC(=N)C#CC(C)CC | 270 ± 3 | -10 ± 3 | [1,3] hydrogen shift |